Isomers, calculated energies in kcal/mol (electronic energies, gas phase; best shapes found)

isomer,energy
C/C(=C\Cl)C(N)=O,0.0
C[C@H]1C(=O)N[C@@H]1Cl,5.6 ± 0.5
C[C@H]1C(=O)N[C@H]1Cl,5.8 ± 0.5
C/C(C=O)=C(\N)Cl,12.4 ± 0.5
CC(=C=O)C(N)Cl,19.3 ± 0.5

isomer,energy
CC(=O)NC(C)CC=O,0.0
CC1=N[C@H](C)C[C@H](O)O1,6.3 ± 0.6
CC(=O)NC(C)/C=C\O,10.3 ± 0.6
C/C(O)=N\C(C)CC=O,12.7 ± 0.6
C/C(O)=N/C(C)/C=C\O,19.2 ± 0.6
C=C(O)NC(C)CC=O,26.6 ± 0.6

isomer,energy
N#CC1(CO)C=CC=[NH+]1,0.0
N#CC1=[NH+]C=CC1CO,3.8 ± 0.6
N#C[C@]12[NH+]=CC[C@H]1CO2,14.7 ± 0.6
N#CC1=NC=CC1C[OH2+],31.5 ± 0.6

isomer,energy
C=C(OSO)C(N)=O,0.0
C/C(O[S+]=O)=C(\N)[O-],13.8 ± 2.1
C[C@]12OSO[C@@]1(N)O2,27.8 ± 2.1